Addition, calculated (electronic energies, gas phase; relative to separate molecules; closed-shell steps only; ±0.8 kcal/mol)

barrier, reaction energy in kcal/mol
C=C(N)F.C=C=NNC → CN/N=C(\C)CC(=N)F: 26.3, -46.8
O=C1CN1[SiH3].OC1=CC=NC1 → OC1(OC2=CC=NC2)CN1[SiH3]: 28.4, -9.8
C=C(N)C=O.CC(O)(F)BO → C[C@](F)(BO)O[C@@](C)(N)C=O: 30.3, -7.7
BCC(F)C#C.CN=C1CCC1 → BCC(F)/C=C/N(C)C1=CCC1: 36.5, -36.5
CSSC(C)O.O=c1occ(F)o1 → CSS[C@H](C)O[C@]1(O)OC=C(F)O1: 40.9, 2.5
CC1=C=C(N)B1.CNC(F)N=O → CNC(F)[N+](=O)[BH-]1C(=N)C=C1C: 42.9, -58.0
CC1=C(C)N(S)N1C.CC1=C[SiH2]1 → CC1=C(C)N(SC2(C)C[SiH2]2)N1C: 43.8, -30.4
N#CC1=C[SiH2]1.O[C@H]1[C@H]2CS[C@@H]12 → N#C[C@@H]1[SiH2][C@H]1O[C@H]1[C@H]2CS[C@H]21: 48.1, -16.1
CC(=N)C=C=O.FCCS → C/C(N)=C/C(=O)C(S)CF: 55.2, -35.4
C/C=C1/C=CO1.OCCl → C/C=C1\OCC1OCCl: 57.1, -22.7
C=NOCCN.FC#CS → CN(OCCN)SC#CF: 76.3, -6.7